Loss of water, calculated (gas phase, no zero-point energy; products apart; closed-shell steps only; ±0.6 kcal/mol)

(barrier, reaction energy; kcal/mol)
CC[C@H](O)[C@](C)(O)CCl | CCC(O)/C(C)=C\Cl.O | 71.1 | 18.2
CCNNCCNO | CCNNCC=N.O | 64.1 | -24.2
CC(=S)C(N)(O)C=N | CC(=S)C(=N)C=N.O | 58.0 | 11.7
C=C(C)C(O)[SiH2]C | C=C(C)/C=[SiH]/C.O | 69.8 | 23.3
N/C(O)=C(\Cl)CO | C=C(Cl)C(N)=O.O | 23.5 | -8.3
CP/C(=C\O)NCO | C=N/C(=C/O)PC.O | 53.0 | 12.0
CS[C@H](Br)C#C[C@H](C)O | C=CC#CC(Br)SC.O | 70.9 | 11.8
CN(O)C(CO)CC(N)=S | C/N=C(\CO)CC(N)=S.O | 62.4 | -24.2
C=CC(O)(CC)CBr | C=C/C(=C/Br)CC.O | 72.3 | 11.6
CC[C@H]1O[C@H](O)[Si@H]1C | CCC1OC=[Si]1C.O | 66.6 | 40.0
CN(C)OCC(C)(C)O | C=C(C)CON(C)C.O | 72.1 | 17.7
CC(O)C1=CCNC1 | C=CC1=CCNC1.O | 68.0 | 10.5
CC(C)=N/C(O)=N\C#N | C=C(C)N=C=NC#N.O | 61.1 | 33.1
NNCOCNO | N=COCNN.O | 65.6 | -35.0
COC(C)(NN)N(C)O | C=NC(C)(NN)OC.O | 66.2 | -19.9